Easiest reactions found, calculated (gas phase, no zero-point energy; products apart; closed-shell steps only; machine-learned potential)

Reactions of C=CC(N/C=C/F)SC
- CS/C=C/CC(F)C=N: ΔE = -13.7 ± 0.6 kcal/mol, barrier 29.2 ± 0.6 kcal/mol
- C/C=C/N/C=C/F.C=S: ΔE = 22.3 ± 0.6 kcal/mol, barrier 37.2 ± 0.6 kcal/mol
- C/C=C/SC.N=C=CF: ΔE = 25.8 ± 0.6 kcal/mol, barrier 57.7 ± 0.6 kcal/mol
- C=CC(/N=C/CF)SC: ΔE = -5.7 ± 0.6 kcal/mol, barrier 62.0 ± 0.6 kcal/mol

Reactions of C=CCN/C=C/S(C)(=O)=O
- C=CCC(C=N)S(C)(=O)=O: ΔE = -1.9 ± 0.7 kcal/mol, barrier 46.0 ± 0.8 kcal/mol
- C=CCNC=C=S(C)(=O)O: ΔE = 52.4 ± 0.7 kcal/mol, barrier 65.3 ± 0.7 kcal/mol
- CC1CN1/C=C/S(C)(=O)=O: ΔE = 11.6 ± 0.7 kcal/mol, barrier 73.2 ± 0.7 kcal/mol
- C=CCNCC1CS1(=O)=O: ΔE = 28.2 ± 0.7 kcal/mol, barrier 90.1 ± 2.1 kcal/mol
- C.C=CC/N=C/C=S(=O)=O: ΔE = 35.5 ± 0.7 kcal/mol, barrier 92.1 ± 0.7 kcal/mol

Reactions of C#C/C=C/NC(C=C)OC(C)=O
- C#C/C=C/N/C=C/COC(C)=O: ΔE = -1.3 ± 0.9 kcal/mol, barrier 32.3 ± 0.8 kcal/mol

Reactions of C=CC(C)N/C=C/OC(F)(F)F
- C/C=C/CC(C=N)OC(F)(F)F: ΔE = -10.9 ± 0.8 kcal/mol, barrier 32.2 ± 0.8 kcal/mol
- C/C=C\C.N=C=COC(F)(F)F: ΔE = 28.5 ± 0.8 kcal/mol, barrier 61.7 ± 0.8 kcal/mol

Reactions of C=CC(CO)N/C=C\CCO
- C/C=C/N/C=C\CCO.C=O: ΔE = 15.8 ± 0.8 kcal/mol, barrier 49.4 ± 0.8 kcal/mol
- C=C=CCO.N=CCCCO: ΔE = 30.2 ± 0.8 kcal/mol, barrier 71.1 ± 0.8 kcal/mol
- C[C@H]1OC[C@@H]1N/C=C\CCO: ΔE = 7.9 ± 0.8 kcal/mol, barrier 73.4 ± 0.8 kcal/mol
- C=C/C=C\NC(C=C)CO.O: ΔE = 9.6 ± 0.8 kcal/mol, barrier 73.6 ± 0.8 kcal/mol
- C=C[C@H]1CO[C@H](CCO)CN1: ΔE = -7.8 ± 0.8 kcal/mol, barrier 83.1 ± 0.8 kcal/mol

Reactions of C=CC(N/C=C/C(C)C)B(O)O
- CC(C)C(C=N)C/C=C\B(O)O: ΔE = -8.3 ± 0.8 kcal/mol, barrier 43.5 ± 0.9 kcal/mol
- C=C[C@H]1NC[C@@H](C(C)C)OB1O: ΔE = -4.8 ± 0.8 kcal/mol, barrier 73.2 ± 0.9 kcal/mol
- C=C[C@H](N[C@@H]1C[C@@H](C)C1)B(O)O: ΔE = 6.7 ± 0.8 kcal/mol, barrier 83.7 ± 2.2 kcal/mol

Reactions of C=CC(C=C)N/C=C/c1ccc(C#N)cc1
- C=C/C=C/CC(C=N)c1ccc(C#N)cc1: ΔE = -8.3 ± 1.1 kcal/mol, barrier 36.4 ± 1.1 kcal/mol

Reactions of C=CC(N/C=C/c1ccccc1)C(N)=O
- C/C=C/N/C=C/c1ccccc1.N=C=O: ΔE = 12.3 ± 1.1 kcal/mol, barrier 57.2 ± 1.1 kcal/mol